Computed reactions, easiest found (gas phase, no zero-point energy; reactants and products apart; closed-shell steps only; machine-learned potential, ±0.8 kcal/mol)

reactant: COCOCNC(C)=O.NN
product: CC(=O)NN.COCOCN
barrier: 49.0 kcal/mol
reaction energy: -5.4 kcal/mol

reactant: COCOCNC(C)=O.NN
product: C.COCOCNC(=O)NN
barrier: 77.4 kcal/mol
reaction energy: -12.5 kcal/mol